Calculated barriers for different R in [R]CC#N with vinyl alcohol (addition) (gas phase, electronic energies; relative to separate molecules; lowest routes found; from a machine-learned potential, ±0.6 kcal/mol)

R = methylthio: C=CO.CSCC#N → C=COC(=N)CSC

barrier, kcal/mol
C=CO.CSCC#N → C=COC(=N)CSC: 51.1
C=CO.N#CCCCl → C=COC(=N)CCCl: 51.4
C=CO.N#CCO → C=COC(=N)CO: 51.4
C=CO.N#CCCl → C=COC(=N)CCl: 51.6
C=CO.N#CCOC(F)(F)F → C=COC(=N)COC(F)(F)F: 51.7
C=CO.CCCC#N → C=COC(=N)CCC: 52.2
C=CO.COCC#N → C=COC(=N)COC: 52.4
C=CO.N#CCC1CO1 → C=COC(=N)CC1CO1: 54.1